Isomers, calculated energies in kJ/mol (gas phase, electronic energies; best shapes found; machine-learned potential)

CC1=CC(CCl)OC1  0
C=C(C)CC(Cl)C=O  10 ± 2
C=C1COC(CCl)C1  16 ± 2
C=C(C)CO/C=C\Cl  88 ± 2
C=C(C)CO[C]CCl  249 ± 2

---

C/C(=C\C=O)c1ccc(Cl)cc1  0
Clc1ccc(C2C=COC2)cc1  20 ± 4
O=C[C@@H]1C[C@@H]1c1ccc(Cl)cc1  40 ± 4

---

C=C/C=C(/C)C=C=O  0
C=CC1C(=O)C=C1C  19 ± 1
C=C=CC(=O)/C=C/C  45 ± 1
C=CC1=C(C)C=C1O  198 ± 1

---

N=C(Cl)/C=N\OCP  0
O=N/C=C(/Cl)NCP  17 ± 2
NC(Cl)=C=NOCP  97 ± 2